Computed barriers for different R in [R]C=CC=O with silane (addition) (gas phase, electronic energies; relative to separate molecules; lowest routes found; machine-learned potential, ±0.6 kcal/mol)

R = trimethylsilyl: C[Si](C)(C)/C=C/C=O.[SiH4] → C[Si](C)(C)/C=C/CO[SiH3]

| R | barrier relative to R = H (kcal/mol) | reaction energy (kcal/mol) |
|---|---|---|
| dimethylphosphino | 0.6 | -36.9 |
| phenoxy | -0.5 | -35.0 |
| cyclobutyl | 0.9 | -36.1 |
| dihydroxyboryl | 0.5 | -38.4 |
| oxiranyl | 0.4 | -36.5 |
| hydroxy | 0.2 | -34.7 |
| trimethylsilyl | -1.6 | -38.5 |
| methyl | -0.5 | -36.7 |
| formyl | -1.1 | -39.7 |
| aminomethyl | 0.1 | -36.4 |
| acetyl | 0.6 | -39.5 |
| H | 0.0 | -37.8 |
(R = H: 37.9 kcal/mol)